Partners for COC(=O)CNC(C)=O: lowest calculated barriers found (gas phase, no zero-point energy; relative to separate molecules; machine-learned potential, ±0.8 kcal/mol)

| partner | products | barrier (kcal/mol) | reaction energy (kcal/mol) |
|---|---|---|---|
| hydroxyborane | COC(CNC(C)=O)OBO | 17 | -36 |
| diazomethane | COC1(CNC(C)=O)N=NCO1 | 32 | -8 |
| dimethylamine | COC(O)(CNC(C)=O)N(C)C | 34 | 0 |
| silane | COC(CNC(C)=O)O[SiH3] | 41 | -24 |
| isoprene | COC(=O)CNC1(C)CC(C)=CCO1 | 44 | -5 |
| hydrogen cyanide | CO/C(=C/NC(C)=O)OC=N | 51 | 20 |